Computed reactions and their energies (gas phase, no zero-point energy; products apart; closed-shell steps only; from a machine-learned potential, ±3 kJ/mol)

Br[C@:1]12C=[CH:2][C@H](C1)C[CH2:3][O:4]2 → Br[C:1]1=C[CH2:2]C(C[CH:3]=[O:4])C1 (rearrangement): broken C1–O4, C3–H5; formed C2–H5; energy change -19 kJ/mol

Br[C@@]12C=C[C@@H](C1)[CH2:1][CH2:2][O:3]2 → Br[C@@]1([OH:3])C=C[C@H]([CH:1]=[CH2:2])C1 (rearrangement): broken C1–H4, C2–O3; formed O3–H4; energy change +7 kJ/mol

Br[C@]12C[C@H]([CH:2]=[CH:1]1)[CH2:3]CO2 → Br[C@]12C[C@@H]3[C@H:2]([CH2:1]1)[C@@H:3]3CO2 (rearrangement): broken C3–H4; formed C1–H4, C2–C3; energy change +4 kJ/mol

C/N=[C:1](/CC[NH2:3])[Cl:2] → C/N=[C:1]1/CC[NH:3]1.[ClH:2] (loss of hydrogen chloride): broken C1–Cl2, N3–H4; formed C1–N3, Cl2–H4; energy change +89 kJ/mol

C/[N:1]=C(\Cl)[CH2:2][CH2:3][NH2:4] → C[NH:1]C(Cl)=[CH2:2].[CH2:3]=[NH:4] (fragmentation): broken C2–C3, N4–H5; formed N1–H5; energy change +142 kJ/mol

C/[N:1]=C(\Cl)[CH2:2]C[NH2:3] → C[NH:1]/C(Cl)=[CH:2]\C[NH2:3] (rearrangement): broken C2–H4, N3–H5; formed N1–H5, N3–H4; energy change +40 kJ/mol

C/[N:1]=[C:2](\Cl)CC[NH2:3] → C[NH:1][C:2]1(Cl)CC[NH:3]1 (rearrangement): broken N3–H4; formed N1–H4, C2–N3; energy change +47 kJ/mol

C/[N:1]=C(\Cl)[CH2:2]CN → C[NH:1]/C(Cl)=[CH:2]/CN ([1,3] hydrogen shift): broken C2–H3; formed N1–H3; energy change +41 kJ/mol

C/N=C(\Cl)[CH2:1][CH2:2][NH2:3] → C/N=C(\Cl)[CH3:1].[CH2:2]=[NH:3] (fragmentation): broken C1–C2, N3–H4; formed C1–H4; energy change +89 kJ/mol

C/N=C(\C)N(C)[CH:1](F)N=[O:2] → C/N=C(\C)N(C)/[C:1](F)=N\[OH:2] (rearrangement): broken C1–H3; formed O2–H3; energy change -73 kJ/mol

C/N=C(/N(C)C(F)[N:2]=[O:3])[CH3:1] → C/N=C1/N(C)C(F)[N:2]([OH:3])[CH2:1]1 (rearrangement): broken C1–H4; formed C1–N2, O3–H4; energy change -103 kJ/mol

CC1(C)C[CH2:1][C:2](C)([F:3])C1 → CC1(C)C[CH:1]=[C:2](C)C1.[FH:3] (loss of hydrogen fluoride): broken C1–H4, C2–F3; formed F3–H4; energy change +60 kJ/mol

CC1(C)CC[C:1]([CH3:2])([F:3])C1 → CC1(C)CC[C:1](=[CH2:2])C1.[FH:3] (loss of hydrogen fluoride): broken C1–F3, C2–H4; formed F3–H4; energy change +74 kJ/mol

CC1(C)C[CH2:1][C:2](C)([F:3])C1 → CC1(C)C[C@H:1]([F:3])[C@H:2](C)C1 (rearrangement): broken C1–H4, C2–F3; formed C1–F3, C2–H4; energy change +12 kJ/mol

CC1(F)C[C:2](C)([CH3:1])[CH2:3]C1 → CC(F)(C[C:2](C)=[CH2:1])C[CH3:3] (rearrangement): broken C1–H4, C2–C3; formed C3–H4; energy change +67 kJ/mol

CC1(C)CC[C:1](F)([CH3:2])[CH2:3]1 → CC1(C)CC[CH:1](F)[CH2:2][CH2:3]1 (rearrangement): broken C1–C3, C2–H4; formed C1–H4, C2–C3; energy change -6 kJ/mol

C=C1C[CH:2]=C1C(Cl)=[CH2:1] → C=C1C[CH:2]2C1=C(Cl)[CH2:1]2 (ring closure (ring of 4)): formed C1–C2; energy change +130 kJ/mol

C=C1C([C:1](=C)[Cl:2])=C[CH2:3]1 → C=C1C(=[C:1]=C)C=[CH:3]1.[ClH:2] (loss of hydrogen chloride): broken C1–Cl2, C3–H4; formed Cl2–H4; energy change +140 kJ/mol

C=C1C(C(Cl)=[CH2:1])=C[CH2:2]1 → C=C1/C(=C(\Cl)[CH3:1])C=[CH:2]1 ([1,5] hydrogen shift): broken C2–H3; formed C1–H3; energy change +1 kJ/mol

C=C(Cl)C1=C[CH2:1]C1=[CH2:2] → C=C(Cl)C1=C([CH3:2])[CH:1]=C1 ([1,5] hydrogen shift): broken C1–H3; formed C2–H3; energy change +123 kJ/mol

C=C(Cl)C1=C[CH2:1][C:2]1=[CH2:3] → C=C(Cl)/C(=C/[CH3:1])[C:2]#[CH:3] (rearrangement): broken C1–C2, C3–H4; formed C1–H4; energy change +16 kJ/mol

C=CC(C)(C([CH3:1])=[O:2])C(C)C → C=CC(C)(C(=[CH2:1])[OH:2])C(C)C ([1,3] hydrogen shift): broken C1–H3; formed O2–H3; energy change +49 kJ/mol

CC(C)[C:2](C)(C=[CH2:1])[C:3](=O)[CH3:4] → CC(C)/[C:2](C)=C/[CH3:1].O=[C:3]=[CH2:4] (loss of ketene): broken C2–C3, C4–H5; formed C1–H5; energy change +104 kJ/mol

C=[CH:1][C:2](C)(C(C)C)[C:3](C)=O → C=[C:1]=[C:2](C)C(C)C.C[CH:3]=O (loss of acetaldehyde): broken C1–H4, C2–C3; formed C3–H4; energy change +153 kJ/mol

FC[C:3](=C=[C:4]=S)[CH2:2]C=[CH2:1] → FC[C:3]#C[C:4](=S)[CH2:1]C=[CH2:2] ([3,3] sigmatropic shift): broken C2–C3; formed C1–C4; energy change +10 kJ/mol

C=CCC(=C=C=[S:1])[CH2:2]F → C=CC/C(C#C[SH:1])=[CH:2]\F ([1,5] hydrogen shift): broken C2–H3; formed S1–H3; energy change +10 kJ/mol

F[CH2:4]C(C[CH:2]=[CH2:1])=[C:3]=C=S → F/[CH:4]=C1/C[CH2:2][CH2:1][C:3]1=C=S (rearrangement): broken C4–H5; formed C1–C3, C2–H5; energy change -121 kJ/mol

F[CH2:4]C(C[CH:2]=[CH2:1])=[C:3]=C=S → F/[CH:4]=C1\C[CH2:2][CH2:1][C:3]1=C=S (rearrangement): broken C4–H5; formed C1–C3, C2–H5; energy change -120 kJ/mol

C=[CH:1][CH2:2]C(=C=C=[S:3])CF → C=[CH:1][S:3]C#CC(CF)=[CH2:2] ([1,5] shift of a group): broken C1–C2; formed C1–S3; energy change +18 kJ/mol

C=[CH:1]C[C:2](=C=C=[S:3])CF → C=[C:1]1C[C:2]1(C#C[SH:3])CF (rearrangement): broken C1–H4; formed C1–C2, S3–H4; energy change +85 kJ/mol

CN(C)C(=[CH2:1])[N:2](CCO)[CH2:3]N → CN(C)/C([CH2:1][CH2:3]N)=[N:2]/CCO ([1,3] shift of a group): broken N2–C3; formed C1–C3; energy change -52 kJ/mol

C[N:2](C)C(N(CN)CCO)=[CH2:1] → C[NH+:2](C)C(N(CN)CCO)=[CH-:1] ([1,3] hydrogen shift): broken C1–H3; formed N2–H3; energy change +278 kJ/mol

C=C(N(C)C)N(CN)[CH2:1][CH2:2][OH:3] → C=C(N(C)C)N(CN)[CH3:1].[CH2:2]=[O:3] (loss of formaldehyde): broken C1–C2, O3–H4; formed C1–H4; energy change +83 kJ/mol